Computed activation energies (gas phase, electronic energies; relative to separate molecules; from a machine-learned potential, ±0.7 kcal/mol)

{
 "reactant": "C/N=N/CN.C=NCC(C)=S",
 "reactions_kcal_mol": [
  {
   "product": "C=NCC(=C)SN(C)NCN",
   "barrier": 27.6,
   "type": "addition"
  }
 ]
}

{
 "reactant": "BC1(O)N=CCC1=C",
 "reactions_kcal_mol": [
  {
   "product": "C=C1CCN2BC12O",
   "barrier": 15.3
  },
  {
   "product": "CC1=[BH-]C(O)=[N+]=CC1",
   "barrier": 26.1
  },
  {
   "product": "BC1=NC=CC1=C.O",
   "barrier": 60.6,
   "type": "loss of water"
  }
 ]
}

{
 "reactant": "O=CCOC(=O)OCS",
 "reactions_kcal_mol": [
  {
   "product": "C=S.O=CCOC(=O)O",
   "barrier": 31.2
  },
  {
   "product": "O=CCOC1(O)OCS1",
   "barrier": 49.0
  },
  {
   "product": "OC1(OCS)OC=CO1",
   "barrier": 49.8
  },
  {
   "product": "C=O.O=CCOC(=O)S",
   "barrier": 63.3,
   "type": "loss of formaldehyde"
  },
  {
   "product": "C=C=O.O=C(O)OCS",
   "barrier": 73.1,
   "type": "loss of ketene"
  },
  {
   "product": "COC(=O)OCSC=O",
   "barrier": 86.9
  }
 ]
}

{
 "reactant": "O=C(OCF)OCCCO",
 "reactions_kcal_mol": [
  {
   "product": "C=CCO.O=C(O)OCF",
   "barrier": 50.8
  },
  {
   "product": "C=O.O=C(F)OCCCO",
   "barrier": 67.3,
   "type": "loss of formaldehyde"
  },
  {
   "product": "C=CCOC(=O)OCF.O",
   "barrier": 68.4,
   "type": "loss of water"
  },
  {
   "product": "O[C@@H]1CCO[C@@]1(O)OCF",
   "barrier": 91.0
  },
  {
   "product": "C=O.CCOC(=O)OCF",
   "barrier": 97.8,
   "type": "loss of formaldehyde"
  }
 ]
}